Retro-[2+2] cycloaddition, calculated (gas phase, electronic energies; products apart; closed-shell steps only)

(barrier, reaction energy; kJ/mol)
N=NP1=[NH+]NC=1[O-]>>N=C=O.N=NP=N  193 ± 2  -58 ± 2
S=C1NCC1Cl>>C=CCl.N=C=S  227 ± 2  33 ± 2
C[NH+]([BH-]1CSC1=O)C(S)CBr>>C=[BH-][NH+](C)C(S)CBr.O=C=S  239 ± 3  85 ± 3
NCC1=COC1O>>C#CCN.O=CO  244 ± 2  -2 ± 2
C=C=C1COC1=S>>C=C=C=C=S.C=O  248 ± 2  115 ± 2
CC1(Cl)NC(=O)C1=S>>CC(Cl)=C=S.N=C=O  254 ± 2  61 ± 2
CCC(C)N1CCC1>>C=C.C=NC(C)CC  257 ± 9  60 ± 2
C#CC1=NON1>>C#CC#N.N=O  260 ± 9  -64 ± 9
C[C@H]1OCC=C[C@@]12CCO2>>C=C.CC1OCC=CC1=O  266 ± 2  15 ± 2
ClC1CSC1>>C=CCl.C=S  266 ± 9  135 ± 2